Easiest reactions found, calculated (gas phase, no zero-point energy; products apart; closed-shell steps only; machine-learned potential)

CCC1=NC(C)CO1
→ CCC(=O)N1CC1C: ΔE 16.6 ± 0.6 kcal/mol; Ea = 59.9 ± 0.6 kcal/mol
→ CCC(=O)N=C(C)C: ΔE -1.8 ± 0.6 kcal/mol; Ea = 67.3 ± 0.6 kcal/mol
→ CC/C=N\C(=O)CC: ΔE 4.3 ± 0.6 kcal/mol; Ea = 73.8 ± 0.6 kcal/mol
→ C=CCOC(=N)CC: ΔE 18.1 ± 0.6 kcal/mol; Ea = 74.2 ± 0.6 kcal/mol
→ CC=C=NC(C)CO: ΔE 31.9 ± 0.6 kcal/mol; Ea = 78.5 ± 0.6 kcal/mol
→ CC/C=N/C(C)C=O: ΔE 15.9 ± 0.6 kcal/mol; Ea = 88.4 ± 0.6 kcal/mol


C=C(C)C(C)(SC)SCC
→ C=S.CCSC(C)=C(C)C: ΔE 24.0 ± 0.7 kcal/mol; Ea = 40.5 ± 0.7 kcal/mol
→ C=C(C)[C-](C)[S+](CC)SC: ΔE 35.2 ± 0.7 kcal/mol; Ea = 55.9 ± 2.2 kcal/mol
→ CCSC1(SC)CC1(C)C: ΔE 3.5 ± 0.7 kcal/mol; Ea = 83.0 ± 2.1 kcal/mol